Isomers by computed energy, kJ/mol (gas phase, electronic energies; best shapes found; from a machine-learned potential, ±3 kJ/mol)

CSC(C(C)=O)=C(C)C  0
CSC1=C(C)OCC1C  3
C=C(C)C(SC)C(C)=O  12

C1=CC[SiH2]NC1  0
[SiH3]N1C=CCC1  51
[SiH3]C1C=NCC1  79
N/C=C\C=C/[SiH3]  126
[SiH3]C1C=CCN1  129
N=CC/C=C\[SiH3]  144
C=CC/N=C/[SiH3]  184

CC1C=C(F)CC1  0
C/C=C/C=C(\C)F  40
C=C(C)/C=C(\C)F  50
C=CC(C)C(=C)F  70
C=C(F)[C@H]1C[C@@H]1C  84
C=C=CC(C)CF  123

CCc1c[nH]c(NC)c1  0
CCC1=CC(NC)=NC1  4
CCC1=C/C(=N\C)NC1  22
CCC1C=NC(NC)=C1  42
C/C=C1\C=C(NC)NC1  53
CNC1=CC2(CC2)CN1  115
C=C(CC)CN=C=NC  117

N=COCCC1=CCC=CO1  0
C1=COC2=CCOCNC2C1  26
N=COCC[C@]12CC=C[C@H]1O2  49
N=COCC[C@]12C=CC[C@H]1O2  52
C#CCCC(=O)CCOC=N  73
N=COCC=C=CC/C=C\O  134

CC1=CC(=C=S)C(C)(CF)O1  0
C=C1COC(C)(CF)C1=C=S  41
C[C@]1(CF)O[C@@H]2C[C@@H]2C1=C=S  91
C=C(CF)C(=C=S)[C@H]1C[C@H]1O  124
CC1(CF)C(=S)/C1=C/CC=O  138
C[C@]1(CF)O[C@@H]2[C@H]3[C@@H]2[C@]31C=S  138
C/C(=C/F)O[C@@H]1C[C@@H]1C=C=S  169
C/C(=C/F)O[C@@H]1C[C@@H]1C#CS  218

C/N=C/OC(CO)C(C)(O)O  0
CN1CO[C@H](CO)[C@](C)(O)O1  129
CC(=O)ON(C)COCCO  151
CC(=O)C(CO)OCN(C)O  176

O=C1CC=CC1CF  0
FCC1=COCC=C1  70
C=C/C=C(\C=O)CF  80
C/C=C\C(=C=O)CF  84
FC[C@]12C=CC[C@H]1O2  107
FCC1=CO[C@H]2C[C@@H]12  118
O=CC1(CF)C=CC1  126
C=C=C/C(=C\O)CF  153

O=C=NC1=CCN=C1  0
C=CC(=C=N)N=C=O  121
O=C=NC1=CCN[C]1  130

C=C1C=NOC(C(C)OC)=N1  0
C=C1C=NO/C(=C(/C)OC)N1  71
C=C(OC)[C@]12N[C@@]1(C)C=NO2  73